Loss of hydrogen sulfide, calculated (electronic energies, gas phase; closed-shell steps only; machine-learned potential)

barrier in kcal/mol
- CC1=CO[C@@H](S)N[C@H]1O → CC1=COC=NC1O.S: 30.7 ± 0.6
- C/C(=C/O)CS → C=C(C)C=O.S: 35.1 ± 0.5
- C/C(=C\Br)CC(C)(O)S → CC(=O)C/C(C)=C/Br.S: 48.6 ± 0.7
- PC(S)/C=C\Br → P=C/C=C\Br.S: 55.1 ± 0.5
- C[C@@H]1C[C@@H](CS)CN1C → C=C1CC(C)N(C)C1.S: 77.5 ± 0.6
- C[C@@]1(S)C[C@H]1CBr → CC1=C(CBr)C1.S: 84.4 ± 2.1